Addition: 6 computed examples (gas phase, no zero-point energy; relative to separate molecules; ±0.8 kcal/mol)

(barrier, reaction energy; kcal/mol)
- BrC#CC1=CC1.C=CNC#CS → SC#C/N=C/CC1(C#CBr)CC1: 18.7, -52.0
- C#CNC(=C)N.ClC1C=CC1 → C=C(N)N=C=C[C@@H]1C[C@@H](Cl)C1: 25.8, -42.2
- C=NC(=S)Cl.COc1nccnn1 → COc1nncc(C/N=C(\S)Cl)n1: 30.6, -26.3
- C#CC(=N)C=N.C=CNC1=NC1 → C=C(C/C=N/C1=NC1)C(=N)C=N: 32.0, -35.9
- CC1(F)NC1=S.N=CC(O)=C=O → C[C@]1(F)C(=S)N1C(=O)[C@@H](O)C=N: 33.6, -34.8
- C=C(F)C=O.O=C(O)CS → C=C(F)C(O)O/C(O)=C\S: 36.9, +12.6